Easiest reactions found, calculated (gas phase, electronic energies; products apart; closed-shell steps only)

# C/C=C(/C)CC(=O)F
  C=C[C@@]1(C)C[C@]1(O)F   Ea = 56.9 ± 0.6 kcal/mol, ΔE +32.2 ± 0.6 kcal/mol
  C/C=C(/C)C=C=O.F   Ea = 59.9 ± 0.6 kcal/mol, ΔE +27.3 ± 0.6 kcal/mol
  CC1=CCC(=O)C1.F   Ea = 66.7 ± 0.6 kcal/mol, ΔE +7.7 ± 0.6 kcal/mol
  C[C@@H]1C(C(=O)F)[C@H]1C   Ea = 66.8 ± 0.6 kcal/mol, ΔE +3.9 ± 0.6 kcal/mol
  C/C=C(C)\C=C(\O)F   Ea = 75.3 ± 0.6 kcal/mol, ΔE +21.4 ± 0.6 kcal/mol
  C/C=C(C)\C=C(/O)F   Ea = 78.9 ± 0.6 kcal/mol, ΔE +21.1 ± 0.6 kcal/mol
  C=C1C[C@@](O)(F)[C@H]1C   Ea = 80.5 ± 0.6 kcal/mol, ΔE +23.8 ± 0.6 kcal/mol
  CC1=CCC(O)(F)C1   Ea = 81.2 ± 0.6 kcal/mol, ΔE +0.6 ± 0.6 kcal/mol
  CC1=C[C@@H](F)O[C@@H]1C   Ea = 83.2 ± 0.6 kcal/mol, ΔE +7.8 ± 0.6 kcal/mol
  C/C=C(/C)CF.[C-]#[O+]   Ea = 89.2 ± 0.6 kcal/mol, ΔE +21.3 ± 0.6 kcal/mol
  CC1=C[C@@H](F)O[C@H]1C   Ea = 93.4 ± 2.1 kcal/mol, ΔE +7.9 ± 0.6 kcal/mol